Loss of acetylene: 10 computed examples (gas phase, electronic energies; products apart; closed-shell steps only; machine-learned potential, ±0.6 kcal/mol)

(barrier, reaction energy; kcal/mol)
C#CC(C)(C)C(C)OC(=N)Br>>C#C.C=C(C)C(C)OC(=N)Br  111.4  27.9
C=CCC1=CCN1>>C#C.C=C1CCN1  67.0  33.6
C=CC(=O)/C(=C\CN)CO>>C#C.NCCC(=C=O)CO  78.5  44.3
C=CP(N=C)OC(C)F>>C#C.C/N=P\OC(C)F  59.5  35.4
C=CC1(N=O)CCNO1>>C#C.O/N=C1\CCNO1  59.2  22.2
C#C[C@H]1C[C@@H](C)C(C)(C)O1>>C#C.CC1C=COC1(C)C  84.4  23.1
C=CN(C)/C(Cl)=C/C>>C#C.CC/C(Cl)=N\C  73.5  33.6
C=CN(C)C(OC)=C(C)C>>C#C.C/N=C(\OC)C(C)C  70.1  31.4
C=CC1OC/C1=C(/C)Cl>>C#C.CC(Cl)C1=COC1  76.6  44.1
C#CC(N)CCN>>C#C.N=CCCN  70.1  19.6